Easiest reactions found, calculated (electronic energies, gas phase; reactants and products apart; ±0.6 kcal/mol)

Start: C=CO.N#CCCC(=O)F
* N#CCCC(O)(F)CC=O, barrier 19.7 kcal/mol; reaction energy -17.7 kcal/mol
* N=C(CC=O)CCC(=O)F, barrier 22.4 kcal/mol; reaction energy -14.9 kcal/mol
* C=COC(=N)CCC(=O)F, barrier 51.2 kcal/mol; reaction energy -8.7 kcal/mol

---

Start: C#CC(N)(C=O)/C=C/C
* C=C[C@H]1C(=C)[C@@]1(N)C=O, barrier 54.1 kcal/mol; reaction energy 0.2 kcal/mol
* C#CC.C=C=C(N)C=O, barrier 60.8 kcal/mol; reaction energy 25.3 kcal/mol
* C#C[C@]1(N)[C@@H](O)[C@@H]1C=C, barrier 69.3 kcal/mol; reaction energy 13.6 kcal/mol
* CC1=CC(N)=C(C=O)C1, barrier 72.9 kcal/mol; reaction energy -56.6 kcal/mol
* C=C1NC1(C=O)/C=C/C, barrier 91.3 kcal/mol; reaction energy 0.7 kcal/mol